Lowest calculated barriers found (gas phase, electronic energies; products apart; from a machine-learned potential, ±2 kJ/mol)

{"reactant": "CC/N=C(\\Br)C(F)=S", "reactions_kj_mol": [{"product": "CC/N=C1\\SC1(F)Br", "barrier": 128, "reaction_energy": 60}, {"product": "C/C=N/C(Br)=C(/F)S", "barrier": 250, "reaction_energy": 11, "type": "[1,5] hydrogen shift"}, {"product": "F/C(S)=C(\\Br)N1CC1", "barrier": 281, "reaction_energy": 111}]}

---

{"reactant": "O=CC(C(=O)O)C(=O)O", "reactions_kj_mol": [{"product": "O=C(O)/C=C/O.O=C=O", "barrier": 100, "reaction_energy": -34, "type": "loss of carbon dioxide"}, {"product": "O=C=O.O=CC=C(O)O", "barrier": 111, "reaction_energy": -27, "type": "loss of carbon dioxide"}, {"product": "O=CO/C(O)=C\\C(=O)O", "barrier": 200, "reaction_energy": 47, "type": "[1,3] shift of a group"}, {"product": "O=C(O)C(=CO)C(=O)O", "barrier": 235, "reaction_energy": -39, "type": "[1,3] hydrogen shift"}]}

---

{"reactant": "O/C=C/C1CB1O", "reactions_kj_mol": [{"product": "OB1CC=CC1O", "barrier": 136, "reaction_energy": -140, "type": "[1,3] shift of a group"}, {"product": "O=BC/C=C/CO", "barrier": 145, "reaction_energy": -131}, {"product": "CC(B=O)/C=C/O", "barrier": 200, "reaction_energy": -146}]}